Calculated reactions, lowest barriers found (gas phase, electronic energies; products apart; closed-shell steps only; ±0.8 kcal/mol)

From C/C=N/[Si](C)(CF)CCCO
→ C/C=N/C[Si](C)(F)CCCO: ΔE -37.0 kcal/mol, barrier 56.2 kcal/mol
→ C=CN[Si](C)(CF)CCCO: ΔE -0.7 kcal/mol, barrier 67.0 kcal/mol
→ C=CC[Si](C)(CF)/N=C/C.O: ΔE 10.8 kcal/mol, barrier 72.7 kcal/mol
→ C/C=N/[Si](C)(O)CF.C1CC1: ΔE -7.6 kcal/mol, barrier 78.2 kcal/mol
→ C/C=N/[SiH](C)CF.C=CCO: ΔE 33.4 kcal/mol, barrier 80.4 kcal/mol
→ C/C=N/[Si](C)(CC)CF.C=O: ΔE 19.5 kcal/mol, barrier 94.0 kcal/mol
→ C=[Si](CCCO)/N=C/C.CF: ΔE 51.4 kcal/mol, barrier 95.5 kcal/mol